Calculated reactions, lowest barriers found (electronic energies, gas phase; relative to separate molecules; products apart, ions in contact; closed-shell steps only; from a machine-learned potential)

# BrC1=CC2ON2CSO1

| product | barrier (kJ/mol) | reaction energy (kJ/mol) | kind |
|---|---|---|---|
| O=C(Br)CC1ON1C=S | 113 ± 3 | -114 ± 3 |  |
| OC1C=C(Br)OSC=N1 | 209 ± 3 | -202 ± 3 |  |
| O/C(Br)=C\C1ON1C=S | 245 ± 3 | -48 ± 3 |  |


# SC(S)Br

| product | barrier (kJ/mol) | reaction energy (kJ/mol) | kind |
|---|---|---|---|
| Br.S=CS | 121 ± 1 | 35 ± 1 | loss of hydrogen bromide |
| SC=[SH+].[Br-] | 189 ± 1 | 120 ± 2 | dissociation |
| S.S=CBr | 189 ± 1 | 65 ± 1 | loss of hydrogen sulfide |
| BrC1SS1.[H][H] | 341 ± 9 | 122 ± 1 | loss of hydrogen |


# C=NOCCC(C)Br

| product | barrier (kJ/mol) | reaction energy (kJ/mol) | kind |
|---|---|---|---|
| Br.C=NOC/C=C/C | 237 ± 2 | 98 ± 3 | loss of hydrogen bromide |
| Br.C=CCCON=C | 244 ± 2 | 104 ± 3 | loss of hydrogen bromide |
| C=CC(C)Br.CN=O | 264 ± 2 | 130 ± 2 |  |


# CSSC(C)=S.N=C1SCC1=O

| product | barrier (kJ/mol) | reaction energy (kJ/mol) | kind |
|---|---|---|---|
| C=C(SSC)SC1(N)SCC1=O | 88 ± 4 | -34 ± 4 | addition |
| C=C(SSC)SC1(O)CSC1=N | 96 ± 4 | -16 ± 4 | addition |
| CSSC1(C)OC2=C(NS1)SC2 | 147 ± 4 | 41 ± 4 | [4+2] cycloaddition |
| CSSC(=S)CC(=O)CSC=N | 303 ± 4 | -60 ± 4 |  |